Calculated reactions, lowest barriers found (gas phase, no zero-point energy; products apart; ±0.6 kcal/mol)

reaction, barrier, reaction energy (kcal/mol)
C=CO[C@@H]1CCS[C@@H]1N -> CC=O.NC1C=CCS1 | 45.8 | 5.1
C=CO[C@@H]1CCS[C@@H]1N -> C=COC(C=N)CCS | 55.4 | 16.7
C=CO[C@@H]1CCS[C@@H]1N -> C[C@H]1N[C@H]2SCC[C@H]2O1 | 57.5 | -19.4
C=CO[C@@H]1CCS[C@@H]1N -> C[C@@H]1N[C@H]2SCC[C@H]2O1 | 60.2 | -18.6